Isomers, calculated energies in kcal/mol (electronic energies, gas phase; best shapes found; ±0.7 kcal/mol)

| isomer | energy |
|---|---|
| CC(C)(C)c1cc[nH]n1 | 0 |
| CC(C)(C)c1ccn[nH]1 | 0 |
| CC(C)(C)C1=CCN=N1 | 25 |
| CC(C)(C)C1=NC1C=N | 40 |
| CC(C)(C)C1=N[NH2+][C-]=C1 | 68 |

| isomer | energy |
|---|---|
| C[Si](C)(C)c1cc(O)n[nH]1 | 0 |
| C[Si](C)(C)c1cc(O)[nH]n1 | 5 |
| C[Si](C)(C)c1cc(=O)[nH][nH]1 | 8 |
| C[Si](C)(C)C1=[NH+]N=C([O-])C1 | 22 |
| C[Si](C)(C)C1C=C(O)N=N1 | 22 |